Calculated relative energies of isomers, kJ/mol (gas phase, electronic energies; best shapes found; machine-learned potential, ±3 kJ/mol)

isomer,energy
C=C1[C@@H](CC)CN[C@@H]1O,0
C=C1[C@@H](CC)CN[C@H]1O,0
C=C(CO)C(C=N)CC,54
C=C1CONCC1CC,157
C=C(C)C(CC)CN=O,208
C=C1[CH-]O[NH2+]CC1CC,440